Addition: 5 computed examples (gas phase, electronic energies; relative to separate molecules; closed-shell steps only; from a machine-learned potential, ±3 kJ/mol)

(barrier, reaction energy; kJ/mol)
- CC1=C(C#N)N1.NC(F)=C=C=O → C[C-]1[NH2+]C1(C#N)C(=C=O)C(=N)F: 46, -83
- CC(=O)S.O=C=NN=S → CC(=O)SC(=O)NN=S: 111, -103
- CNNC=N.PCN1CC1Cl → CNN[C@@H](N)PCN1C[C@@H]1Cl: 165, -37
- C#CC#CNC.O/C=C\C1CC1 → C=C(C#CNC)C(O)C=C1CC1: 187, -91
- C=C1CCC1.CCC(C)CN → C[C@@H](CN)[C@@H](C)CC1CCC1: 384, -99